[3,3] sigmatropic shift: 10 computed examples (gas phase, electronic energies; ±0.7 kcal/mol)

(reaction energy; kcal/mol)
- C=CCN/C=C\Cl → C=CCC(Cl)C=N: -7.1
- C=CCN/C=C/C(C)(C)C → C=CCC(C=N)C(C)(C)C: -5.3
- C=CNC(C=C)c1ccccc1 → N=CCC/C=C/c1ccccc1: -11.0
- C=CCN/C=C/C(C)C → C=CCC(C=N)C(C)C: -6.0
- C=CNC(C=C)CC(C)=O → CC(=O)C/C=C\CCC=N: -5.9
- C=CC(N/C=C/P(C)C)C(F)F → CP(C)C(C=N)C/C=C\C(F)F: -3.4
- C=CCN/C=C/OC(C)=O → C=CCC(C=N)OC(C)=O: -12.1
- C=CC(C#N)N/C=C\SC → CSC(C=N)C/C=C/C#N: -10.3
- C=CC(Cl)N/C=C/[SiH3] → N=CC([SiH3])C/C=C\Cl: -1.6
- C=CNC(N)C=C → N=CCC/C=C/N: -8.2